Calculated reactions, lowest barriers found (gas phase, no zero-point energy; products apart; closed-shell steps only)

**CC1=N[C@H](C)[C@H](C)CC1**

| product | barrier (kcal/mol) | reaction energy (kcal/mol) | kind |
|---|---|---|---|
| C=CCCC(C)/N=C/C | 74.3 ± 0.6 | 24.3 ± 0.6 |  |
| C.CC1=CCC(C)C=N1 | 76.8 ± 0.6 | 20.2 ± 0.6 | loss of methane |
| C/C=C/CC(C)/N=C/C | 89.4 ± 0.6 | 21.3 ± 0.6 |  |
| C/C=N\C(C)=C/CCC | 118.1 ± 0.6 | 21.3 ± 0.6 |  |
| C/C=N/C(C)=C\CCC | 122.3 ± 0.6 | 20.1 ± 0.6 |  |

**C[C@H](F)[C@@H]1OOCC[C@H]1CF**

| product | barrier (kcal/mol) | reaction energy (kcal/mol) | kind |
|---|---|---|---|
| C[C@H](F)[C@H](O)[C@H](CF)CC=O | 45.4 ± 2.1 | -54.9 ± 0.8 |  |
| C/C=C1\OOCCC1CF.F | 62.7 ± 0.8 | 13.4 ± 0.8 | loss of hydrogen fluoride |
| C[C@H](F)[C@]1(O)OCC[C@H]1CF | 68.7 ± 2.1 | -63.1 ± 0.8 |  |

**FC(F)(F)[C@@H]1[C@H]2[C@@H](Oc3ccccc3)[C@H]21**

| product | barrier (kcal/mol) | reaction energy (kcal/mol) | kind |
|---|---|---|---|
| FC(F)(F)/C=C/C=C\Oc1ccccc1 | 53.9 ± 1.1 | -26.7 ± 1.1 |  |

**C[C@]1(F)S[C@@H]2CC[C@H]1O2**

| product | barrier (kcal/mol) | reaction energy (kcal/mol) | kind |
|---|---|---|---|
| C=C1S[C@@H]2CC[C@H]1O2.F | 56.6 ± 0.6 | 14.9 ± 0.6 | loss of hydrogen fluoride |
| C[C@]1(F)SC=CC[C@H]1O | 72.5 ± 0.6 | 2.3 ± 0.6 |  |
| C=C(F)[C@H]1CC[C@@H](S)O1 | 75.8 ± 0.7 | 17.7 ± 0.6 |  |
| C[C@]12CC[C@H](O[C@H]1F)S2 | 80.1 ± 0.6 | -4.3 ± 0.6 |  |
| C[C@@]1(F)C=CC[C@H](O)S1 | 83.5 ± 0.6 | 5.1 ± 0.6 |  |
| F[C@H]1CS[C@@H]2CC[C@H]1O2 | 100.8 ± 0.7 | 1.6 ± 0.6 |  |

**C[C@H](N)[C@@]1(F)CCSC1**

| product | barrier (kcal/mol) | reaction energy (kcal/mol) | kind |
|---|---|---|---|
| CC(N)C1=CCSC1.F | 58.1 ± 0.6 | 15.5 ± 0.7 | loss of hydrogen fluoride |
| C/C(N)=C1\CCSC1.F | 59.9 ± 0.6 | 11.9 ± 0.7 | loss of hydrogen fluoride |
| CC(N)C1=CSCC1.F | 60.2 ± 0.6 | 14.1 ± 0.7 | loss of hydrogen fluoride |
| C=CC1(F)CCSC1.N | 75.0 ± 0.6 | 18.1 ± 0.7 | loss of ammonia |

**C=CC[C@@H]1[C@H]2[C@@H](C(=C)C)[C@@H]12**

| product | barrier (kcal/mol) | reaction energy (kcal/mol) | kind |
|---|---|---|---|
| C=CCC1C=C(C(=C)C)C1 | 64.0 ± 0.4 | -22.3 ± 0.4 |  |

**CC(C)C(=N)/N=C\O**

| product | barrier (kcal/mol) | reaction energy (kcal/mol) | kind |
|---|---|---|---|
| CC(C)/C(N)=N/C=O | 1.6 ± 0.6 | -7.4 ± 0.6 | [1,5] hydrogen shift |
| CC(C)=C(N)NC=O | 67.8 ± 0.6 | 1.6 ± 0.6 |  |

**C[Si](C)(C)[C@@H]1[C@H]2[C@@H]1[C@H]2[C@H]1CO1**

| product | barrier (kcal/mol) | reaction energy (kcal/mol) | kind |
|---|---|---|---|
| CC(=O)[C@@H]1[C@H]2[C@@H]1[C@H]2[Si](C)(C)C | 61.8 ± 2.2 | -26.8 ± 0.8 |  |